Easiest reactions found, calculated (gas phase, no zero-point energy; reactants and products apart; closed-shell steps only)

**CCC(C)=C=C=O**

| product | barrier (kJ/mol) | reaction energy (kJ/mol) | kind |
|---|---|---|---|
| C=C.CC#CC=O | 246 ± 1 | 127 ± 1 | loss of ethylene |
| C[C@H]1C(=C=O)[C@@H]1C | 269 ± 9 | 19 ± 1 |  |
| C=C(C#CO)CC | 324 ± 1 | 81 ± 1 | [1,5] hydrogen shift |
| C/C=C(/C)C#CO | 329 ± 1 | 70 ± 1 | [1,5] hydrogen shift |
| CC1(C#CO)CC1 | 392 ± 2 | 114 ± 1 |  |
| CC1=C=C(O)CC1 | 394 ± 1 | 92 ± 1 |  |
| CC1=CC(=O)CC1 | 411 ± 1 | -162 ± 1 |  |


**C1=CCC=C1.C[Si](C)(Cl)CC#N**

| product | barrier (kJ/mol) | reaction energy (kJ/mol) | kind |
|---|---|---|---|
| C[Si](C)(Cl)CC1=N[C@H]2C=C[C@@H]1C2 | 128 ± 4 | -12 ± 4 | [4+2] cycloaddition |
| C[Si@](Cl)(CC#N)C[C@@H]1C=CCC1 | 236 ± 4 | -67 ± 4 | addition |
| C[Si](C)(Cl)CC1=N[C@H]2C[C@H]3[C@@H]1[C@H]32 | 312 ± 4 | 51 ± 4 |  |


**C[Si](C)(Cl)CCl.Oc1ccccc1**

| product | barrier (kJ/mol) | reaction energy (kJ/mol) | kind |
|---|---|---|---|
| C.C[Si](Cl)(CCl)Oc1ccccc1 | 204 ± 4 | -104 ± 4 |  |
| C[Si](C)(Cl)C(Cl)C1(O)C=CCC=C1 | 280 ± 4 | 56 ± 4 | addition |
| C[Si](C)(Cl)[C@H](Cl)[C@@H]1C=C[C@@H](O)C=C1 | 312 ± 4 | 68 ± 4 | addition |


**CC(=O)O.C[Si](C)(Cl)CF**

| product | barrier (kJ/mol) | reaction energy (kJ/mol) | kind |
|---|---|---|---|
| CC(C)(O)O[Si](C)(Cl)CF | 301 ± 3 | -87 ± 3 |  |


**B/C(C=O)=N/C(=C)C(=N)SC**

| product | barrier (kJ/mol) | reaction energy (kJ/mol) | kind |
|---|---|---|---|
| BC1=COCC(C(=N)SC)=N1 | 58 ± 3 | -88 ± 3 | ring closure (ring of 6) |
| BC(=C\[O-])/N=C(/C)C(=N)[S+]=C | 223 ± 4 | 82 ± 3 | [1,5] hydrogen shift |
| BC1=N/C(=C(/N)SC)CC1=O | 303 ± 3 | -134 ± 3 |  |


**OC1=CCC(O)(F)C1**

| product | barrier (kJ/mol) | reaction energy (kJ/mol) | kind |
|---|---|---|---|
| F.O=C1CC=C(O)C1 | 172 ± 2 | 30 ± 2 | loss of hydrogen fluoride |
| F.OC1=CCC(O)=C1 | 236 ± 2 | 71 ± 2 | loss of hydrogen fluoride |
| F.OC1=CC=C(O)C1 | 244 ± 2 | 83 ± 2 | loss of hydrogen fluoride |
| C=C(O)CCC(=O)F | 249 ± 2 | -14 ± 2 |  |
| O=C1CCC(O)(F)C1 | 269 ± 2 | -48 ± 2 | [1,3] hydrogen shift |
| O.OC1=CCC(F)=C1 | 314 ± 2 | 90 ± 2 | loss of water |
| C/C=C(/O)CC(=O)F | 343 ± 2 | -4 ± 2 |  |
| CC(O)(F)CC=C=O | 365 ± 2 | 34 ± 2 |  |


**CSC[Si](C)(C)Cl.NO**

| product | barrier (kJ/mol) | reaction energy (kJ/mol) | kind |
|---|---|---|---|
| CSC.C[Si](C)(Cl)ON | 177 ± 3 | -97 ± 3 |  |
| C.CSC[Si](C)(Cl)ON | 187 ± 3 | -99 ± 3 |  |
| CSC.[CH2-][Si](C)(Cl)[NH2+]O | 336 ± 3 | 147 ± 3 |  |


**C=COC.C[Si](C)(C)Cl**

| product | barrier (kJ/mol) | reaction energy (kJ/mol) | kind |
|---|---|---|---|
| C=CCl.CO[Si](C)(C)C | 262 ± 3 | 26 ± 3 |  |
| COC(C)C[Si](C)(C)Cl | 350 ± 3 | -88 ± 3 | addition |
| C.C=C(OC)[Si](C)(C)Cl | 360 ± 3 | 4 ± 3 |  |
| C=CO[Si](C)(C)Cl.CC | 381 ± 3 | -136 ± 3 |  |
| C[OH+][CH-]CC[Si](C)(C)Cl | 388 ± 3 | 269 ± 3 | addition |


**C#CC[Si](C)(C)Cl.C=P**

| product | barrier (kJ/mol) | reaction energy (kJ/mol) | kind |
|---|---|---|---|
| CPC=C=C[Si](C)(C)Cl | 57 ± 3 | -142 ± 3 | addition |
| C[Si](C)(Cl)C=C=CCP | 79 ± 3 | -115 ± 3 | addition |
| C=P/C=C/C[Si](C)(C)Cl | 128 ± 3 | -177 ± 3 | addition |
| C=PC(=C)C[Si](C)(C)Cl | 140 ± 3 | -167 ± 3 | addition |
| C#CC[Si](C)(C)CPCl | 158 ± 3 | -53 ± 3 |  |